Calculated reaction path (gas phase, electronic energies; ±2 kJ/mol)

CC(F)(C#N)CS → CC1(F)[C]NSC1

Reactant (Å):
C -0.072 1.395 -0.429
C -0.616 0.054 0.010
F -1.903 0.246 0.501
C -0.724 -0.873 -1.136
N -0.768 -1.612 -2.023
C 0.180 -0.604 1.135
S 1.873 -1.044 0.692
H -0.051 2.060 0.432
H 0.935 1.279 -0.821
H -0.713 1.819 -1.197
H -0.362 -1.477 1.490
H 0.253 0.111 1.952
H 1.554 -2.040 -0.143

Transition state (Å), 250 kJ/mol above it:
C -0.137 1.433 -0.343
C -0.679 0.100 0.119
F -1.932 0.277 0.653
C -0.724 -0.850 -1.061
N 0.154 -1.577 -1.385
C 0.209 -0.614 1.166
S 1.757 -1.242 0.541
H -0.129 2.107 0.511
H 0.880 1.305 -0.706
H -0.767 1.851 -1.124
H -0.393 -1.398 1.628
H 0.430 0.151 1.911
H 0.918 -2.231 -1.445

Product (Å), at 164 kJ/mol:
C -0.198 1.424 -0.330
C -0.661 0.045 0.090
F -1.959 0.142 0.566
C -0.598 -0.873 -1.115
N 0.495 -1.539 -1.029
C 0.195 -0.556 1.222
S 1.579 -1.362 0.416
H -0.270 2.101 0.519
H 0.838 1.382 -0.666
H -0.823 1.792 -1.140
H -0.397 -1.282 1.777
H 0.566 0.217 1.889
H 0.817 -2.178 -1.737

Changing bonds at start, saddle and product (Å; atoms numbered as listed): S7–H13 1.34, 2.37, 2.43; N5–S7 3.83, 2.53, 1.82; N5–H13 3.02, 1.01, 1.01